Easiest reactions found, calculated (gas phase, electronic energies; reactants and products apart; closed-shell steps only; machine-learned potential)

reaction, barrier, reaction energy (kJ/mol)
C=C(C)[SiH2]C#CC(C)Cl >> CC(Cl)=C=C1[SiH2]C1(C)C  215 ± 3  104 ± 3
C=C(C)[SiH2]C#CC(C)Cl >> C=CC#C[SiH2]C(=C)C.Cl  234 ± 3  66 ± 3
C=C(C)[SiH2]C#CC(C)Cl >> C=C(C)[SiH]=C=C=CC.Cl  263 ± 3  156 ± 3
C=C(C)[SiH2]C#CC(C)Cl >> C=C1CC(C(C)Cl)=C[SiH2]1  345 ± 9  -97 ± 3
C=CN1CC1N.CC1(N)CCS1 >> C=CN1CC[C@@](C)(N)S[C@H](N)C1  234 ± 4  -173 ± 4
C#CC(N)CC#CC >> C=C=C(C)C=C=CN  159 ± 2  -23 ± 2
C#CC(N)CC#CC >> C#CC=N.C=C=CC  213 ± 2  95 ± 2
C#CC(N)CC#CC >> C#C.CC#CCC=N  294 ± 2  88 ± 2
C#CC(N)CC#CC >> C#CC1CC=C(C)N1  354 ± 2  -111 ± 2
C#CC(N)CC#CC >> C=C1NC1CC#CC  388 ± 2  21 ± 2
CC(S)(Cl)CS >> CC(=S)CS.Cl  142 ± 2  59 ± 2
CC(S)(Cl)CS >> C/C(S)=C\S.Cl  189 ± 2  73 ± 2
CC(S)(Cl)CS >> CC(S)(S)CCl  204 ± 2  8 ± 2
CC(S)(Cl)CS >> C/C(Cl)=C\S.S  286 ± 2  84 ± 2
CC(S)(Cl)CS >> C=C(Cl)CS.S  303 ± 9  95 ± 2
CC(S)(Cl)CS >> CC(=S)Cl.CS  338 ± 9  84 ± 2
CC(S)(Cl)CS >> C=S.CC(S)Cl  355 ± 2  124 ± 2